Easiest reactions found, calculated (gas phase, no zero-point energy; reactants and products apart; closed-shell steps only; machine-learned potential)

CSCC(C)OC(C)=O

| product | barrier (kcal/mol) | reaction energy (kcal/mol) |
|---|---|---|
| C/C=C/SC.CC(=O)O | 50 ± 1 | 16 ± 1 |
| C=CCSC.CC(=O)O | 51 ± 1 | 18 ± 1 |
| C/C=C\SC.CC(=O)O | 69 ± 1 | 17 ± 1 |
| C=C(O)OC(C)CSC | 76 ± 1 | 29 ± 1 |
| C=C(C)OC(C)=O.CS | 76 ± 1 | 25 ± 1 |
| C=C=O.CSCC(C)O | 78 ± 1 | 39 ± 1 |
| C.CC(=O)O/C(C)=C/S | 86 ± 2 | 21 ± 1 |
| CC=O.CSCC(C)=O | 92 ± 1 | 27 ± 1 |

CC1=CC(=O)C=CC1=O.[CH2-][S+](C)C

| product | barrier (kcal/mol) | reaction energy (kcal/mol) |
|---|---|---|
| Cc1cc(OC[S+](C)C)ccc1[O-] | 22 ± 1 | -6 ± 1 |

CN1CN=NCC1Cl

| product | barrier (kcal/mol) | reaction energy (kcal/mol) |
|---|---|---|
| CN1C=CN=NC1.Cl | 21 ± 1 | 12 ± 1 |
| C=CN(C)CCl.N#N | 31 ± 1 | -42 ± 1 |
| CN1C=NN=CC1Cl.[H][H] | 58 ± 1 | 18 ± 1 |
| C[NH+]1C[N-]N=CC1Cl | 67 ± 1 | 39 ± 1 |
| C=NN(C)C/N=C/Cl | 95 ± 1 | 12 ± 1 |

CC/C(S)=C(\Cl)N(C)C

| product | barrier (kcal/mol) | reaction energy (kcal/mol) |
|---|---|---|
| CC.CN(C)C(Cl)=C=S | 80 ± 1 | 35 ± 1 |

N#C[BH-](C=O)[N+]1=CCSC1S

| product | barrier (kcal/mol) | reaction energy (kcal/mol) |
|---|---|---|
| N#C[BH-](C=O)[n+]1ccsc1.S | 36 ± 1 | -2 ± 1 |
| N#C[BH-](C=O)/[N+](=C/S)CC=S | 50 ± 1 | 16 ± 1 |

CC1=N[C]OCN1

| product | barrier (kcal/mol) | reaction energy (kcal/mol) |
|---|---|---|
| C=O.[C-]#[N+]C(C)=N | 21 ± 1 | -4 ± 1 |
| C=N.CC#N.[C-]#[O+] | 27 ± 1 | -26 ± 1 |
| C[C]NCOC#N | 33 ± 1 | 13 ± 1 |
| CC1=N[C@H]2O[C@H]2N1 | 33 ± 1 | -34 ± 1 |
| [C-]#[N+]/C(C)=N\CO | 59 ± 1 | -21 ± 1 |
| CC1=NCOC=N1 | 60 ± 1 | -46 ± 1 |